Calculated barriers (gas phase, no zero-point energy; relative to separate molecules; machine-learned potential)

product, barrier (kcal/mol)

**CC/C=C(C)/C(F)=C/F**
CC[C@@H]1C(C)=C(F)[C@H]1F	35.2 ± 0.6  (ring closure (ring of 4))
CCC(F)C(C)=C=CF	77.2 ± 0.6  ([1,3] shift of a group)
C/C=C/C(C)=C=CF.F	90.0 ± 0.6  (loss of hydrogen fluoride)
C/C(=C(/F)CF)C1CC1	91.2 ± 0.6

**CC1=NC=CCS1**
C=C/C=N\C(C)=S	38.4 ± 0.5  (ring opening)
CC1N=CC=CS1	50.8 ± 0.5  ([1,5] hydrogen shift)
C=C1NC=CCS1	63.4 ± 0.5  ([1,3] hydrogen shift)
C[C@@]12N=CC[C@@H]1S2	65.1 ± 0.5
C=C1N=CCCS1	67.8 ± 0.5  ([1,5] hydrogen shift)
C1=CN2CC2SC1	79.9 ± 2.1

**C/C=N/OCN.CC1COBS1**
C/C=[N+](/OCN)[BH-]1OCC(C)S1	5.2 ± 0.8  (addition)

**COC(C)(O)Br.CON=C=C=O**
CO/N=C\C(=O)OC(C)(Br)OC	31.2 ± 0.9  (addition)